Easiest reactions found, calculated (gas phase, no zero-point energy; products apart; closed-shell steps only)

reaction, barrier, reaction energy (kcal/mol)
OC[SiH2]Cl >> C1O[SiH2]1.Cl  50.6 ± 0.3  42.0 ± 0.3
OC[SiH2]Cl >> C[SiH](O)Cl  62.2 ± 0.3  -54.9 ± 0.3
OC[SiH2]Cl >> Cl[SiH]1CO1.[H][H]  63.8 ± 0.3  21.4 ± 0.3
OC[SiH2]Cl >> C=[SiH]Cl.O  67.6 ± 0.3  27.4 ± 0.3
OC[SiH2]Cl >> Cl.OC=[SiH2]  85.4 ± 0.3  72.9 ± 0.3
OC[SiH2]Cl >> O=C[SiH2]Cl.[H][H]  97.7 ± 0.3  31.2 ± 0.3
OC[SiH2]Cl >> C=O.[SiH3]Cl  98.0 ± 0.3  22.6 ± 0.3
C=CC(N)(N)CN=S >> C=CC(=N)N.C=NS  16.9 ± 2.1  -5.0 ± 2.1
C=CC(N)(N)CN=S >> NC1(N)C=NSCC1  44.6 ± 2.1  -38.2 ± 2.1
C=CC(N)(N)CN=S >> C=CC(N)(N)/C=N/S  54.6 ± 2.1  -15.9 ± 2.1
C=CC(N)(N)CN=S >> C=CC(N)(N)/C=N\S  54.8 ± 2.1  -12.8 ± 2.1
CS/C(C)=N/N >> CC(=S)N(C)N  61.9 ± 0.4  -1.8 ± 0.4
CS/C(C)=N/N >> CSC(C)N=N  75.4 ± 0.4  8.7 ± 0.4